Substitution at carbon, calculated (electronic energies, gas phase; relative to separate molecules; products in contact; closed-shell steps only; from a machine-learned potential, ±0.8 kcal/mol)

reaction energy in kcal/mol
CC(=O)NCN=C=O.CNC>>CC(=O)NC[NH+](C)C.N#C[O-]  -9.3
CN(C)C.O=C=NCOC(F)(F)F>>C[N+](C)(C)CN=C=O.[O-]C(F)(F)F  -3.3
C=CN(C)C.O=C=NCCO>>C[N+](C)=CCCCO.N#C[O-]  -9.1
C=[N+](C)[O-].O=C=NCC=O>>C=[N+](C)OCC=O.N#C[O-]  24.8
C=[N+](C)[O-].O=C=NCCl>>C=[N+](C)OCCl.N#C[O-]  38.2
C=CN(C)C.O=C=NCCCl>>C[N+](C)=CCCCCl.N#C[O-]  -2.2